Easiest reactions found, calculated (gas phase, electronic energies; reactants and products apart)

From C=CO.c1coc(-c2cccs2)c1
- O[C@@H]1C[C@]2(c3cccs3)C=C[C@H]1O2: barrier 28 ± 1 kcal/mol   energy change -8 ± 1 kcal/mol  ([4+2] cycloaddition)
- O=CCC1CC=C(c2cccs2)O1: barrier 35 ± 1 kcal/mol   energy change -16 ± 1 kcal/mol  (addition)
- O[C@@H]1C[C@@H]2C=COC2=C2SC=C[C@@H]21: barrier 36 ± 1 kcal/mol   energy change -3 ± 1 kcal/mol  ([4+2] cycloaddition)
- O=CCC1C=C(c2ccco2)SC1: barrier 36 ± 1 kcal/mol   energy change -14 ± 1 kcal/mol  (addition)
- O[C@@H]1C[C@H]2C=CSC2=C2OC=C[C@H]21: barrier 37 ± 1 kcal/mol   energy change -3 ± 1 kcal/mol  ([4+2] cycloaddition)
- C=COC1CC=C(c2cccs2)O1: barrier 55 ± 1 kcal/mol   energy change -4 ± 1 kcal/mol  (addition)
- C=COC1(c2ccco2)CC=CS1: barrier 55 ± 1 kcal/mol   energy change 9 ± 1 kcal/mol  (addition)


From CCO.O=Cc1ccc(Cl)cc1
- CCOC1C=C(Cl)C=C/C1=C/O: barrier 34 ± 1 kcal/mol   energy change 19 ± 1 kcal/mol  (addition)
- O/C=C1/C=CC(Cl)=CC1CCO: barrier 66 ± 1 kcal/mol   energy change 17 ± 1 kcal/mol  (addition)
- CCOC1CC(C=O)=CC=C1Cl: barrier 68 ± 1 kcal/mol   energy change 14 ± 1 kcal/mol  (addition)
- O=CC1=CC(CCO)C(Cl)=CC1: barrier 79 ± 1 kcal/mol   energy change 8 ± 1 kcal/mol  (addition)


From CC(=O)Oc1ccco1.c1c[nH]cn1
- CC(=O)O[C@@]1([C@@H]2C=NC=N2)CC=CO1: barrier 45 ± 1 kcal/mol   energy change 2 ± 1 kcal/mol  (addition)
- CC(=O)OC1=CC[C@@H]([C@@H]2C=NC=N2)O1: barrier 50 ± 1 kcal/mol   energy change 5 ± 1 kcal/mol  (addition)
- CC(=O)O[C@@H]1C=C[C@@H](c2ncc[nH]2)O1: barrier 53 ± 1 kcal/mol   energy change -17 ± 1 kcal/mol  (addition)
- CC(=O)OC1=CCC(n2ccnc2)O1: barrier 54 ± 1 kcal/mol   energy change -8 ± 1 kcal/mol  (addition)


From NCC1=CN1N
- NCC1=NC1N: barrier 36 ± 1 kcal/mol   energy change -54 ± 1 kcal/mol  ([1,3] shift of a group)
- N.N/C=C1C=N\1: barrier 44 ± 1 kcal/mol   energy change -21 ± 1 kcal/mol  (loss of ammonia)
- N.N/C=C1C=N/1: barrier 46 ± 1 kcal/mol   energy change -22 ± 1 kcal/mol  (loss of ammonia)


From C=O.c1cc[nH]c1
- C1=C[C@@H]2N[C@H]1CO2: barrier 24 ± 1 kcal/mol   energy change 8 ± 1 kcal/mol  ([4+2] cycloaddition)
- OCC1C=CN=C1: barrier 37 ± 1 kcal/mol   energy change -1 ± 1 kcal/mol  (addition)
- O=CC1C=CCN1: barrier 48 ± 1 kcal/mol   energy change -2 ± 1 kcal/mol  (addition)
- OCc1ccc[nH]1: barrier 55 ± 1 kcal/mol   energy change -21 ± 1 kcal/mol  (addition)


From CC[C@@H]1[C@@H]2C[C@]12N
- C=CC([C]N)CC: barrier 29 ± 1 kcal/mol   energy change 6 ± 1 kcal/mol
- C=C/C(N)=C\CC: barrier 44 ± 2 kcal/mol   energy change -31 ± 1 kcal/mol
- CCCC1CC1=N: barrier 85 ± 1 kcal/mol   energy change -12 ± 1 kcal/mol
- CC[C@H]1C(=N)[C@H]1C: barrier 86 ± 1 kcal/mol   energy change -12 ± 1 kcal/mol


From C=C(C#N)CN.O[C]C1=NS1
- CC(C#N)(CN)C(=O)C1=NS1: barrier 8 ± 1 kcal/mol   energy change -75 ± 1 kcal/mol  (addition)


From CC(CCO)N=C=NCCO
- CC1CCO/C(=N\CCO)N1: barrier 45 ± 1 kcal/mol   energy change -13 ± 1 kcal/mol
- C=CO.CC(CCO)NC#N: barrier 59 ± 1 kcal/mol   energy change 16 ± 1 kcal/mol
- C=CC(C)N=C=NCCO.O: barrier 77 ± 1 kcal/mol   energy change 18 ± 1 kcal/mol  (loss of water)
- C=CCCO.N=C=NCCO: barrier 78 ± 1 kcal/mol   energy change 25 ± 1 kcal/mol